Loss of ammonia, calculated (electronic energies, gas phase; closed-shell steps only; from a machine-learned potential, ±0.6 kcal/mol)

barrier in kcal/mol
CC1=C(C)C(C)(N)ON1 → Cc1noc(C)c1C.N: 40.5
CC[C@@H](N)[C@](C)(N)O → CCC(N)C(C)=O.N: 45.4
CC(=C=CO)C(C)(N)N → CC(=N)C(C)=C=CO.N: 55.4
CCN(C)C(N)NN → CCN(C)/C=N/N.N: 58.4
C[C@H]([C@H](C)N)[C@@H](C)N → C=C[C@@H](C)[C@@H](C)N.N: 72.2
C[C@@H]1CP(C)C[C@H]1N → CC1=CCP(C)C1.N: 74.2